Computed reactions, easiest found (gas phase, no zero-point energy; relative to separate molecules)

Reactions of CC1=CC(=O)/C(=C/O)C1=O

| product | barrier (kJ/mol) | reaction energy (kJ/mol) |
|---|---|---|
| CC1=CC(=O)C(C=O)=C1O | 36 ± 2 | 26 ± 2 |
| CC1=CC(=O)C(C=O)C1=O | 269 ± 2 | 34 ± 2 |


Reactions of C=Cc1ccc(C)cc1.O=[O+][O-]

| product | barrier (kJ/mol) | reaction energy (kJ/mol) |
|---|---|---|
| Cc1ccc(C2COOO2)cc1 | 9 ± 2 | -226 ± 2 |
| C=CC1=C[C@@H]2OOO[C@]2(C)C=C1 | 39 ± 2 | -109 ± 2 |
| C=Cc1ccc(C)c(OOO)c1 | 136 ± 9 | -191 ± 2 |
| C=Cc1ccc(C)cc1OOO | 136 ± 9 | -185 ± 2 |
| Cc1ccc(/C=C\OOO)cc1 | 140 ± 9 | -190 ± 2 |